Computed reactions, easiest found (electronic energies, gas phase; reactants and products apart; closed-shell steps only; machine-learned potential)

Start: O=C1[C@H](Br)[C@H]2N=C[C@@H]1O2

| product | reaction energy (kJ/mol) | barrier (kJ/mol) | kind |
|---|---|---|---|
| O=C=CBr.c1cocn1 | 72 ± 3 | 193 ± 3 | retro-[4+2] cycloaddition |
| O=C[C@H]1N=C[C@@H](Br)C1=O | -20 ± 3 | 197 ± 3 |  |
| N=CC1OC=C(Br)C1=O | -2 ± 3 | 309 ± 3 |  |
| OC1=C2C=N[C@@H](O2)[C@H]1Br | 249 ± 3 | 361 ± 3 | [1,3] hydrogen shift |
| OC1=C(Br)[C@H]2N=C[C@@H]1O2 | 83 ± 3 | 363 ± 3 | [1,3] hydrogen shift |

Start: CP/N=C(/C)N.OC(O)C(P)Br

| product | reaction energy (kJ/mol) | barrier (kJ/mol) | kind |
|---|---|---|---|
| CPN(P[C@H](Br)C(O)O)[C@@H](C)N | -59 ± 4 | 230 ± 4 | addition |
| CPN(P[C@H](Br)C(O)O)[C@H](C)N | -50 ± 4 | 279 ± 4 | addition |

Start: C=C=C(CC)/C(C)=C/C

| product | reaction energy (kJ/mol) | barrier (kJ/mol) | kind |
|---|---|---|---|
| C=C.CC#C/C(C)=C/C | 103 ± 2 | 249 ± 2 | loss of ethylene |
| C=CC1(C)C(C)=C1CC | 65 ± 2 | 257 ± 2 |  |

Start: C/N=C(\C)OC.S=NC1CNC1

| product | reaction energy (kJ/mol) | barrier (kJ/mol) | kind |
|---|---|---|---|
| C=NC(C)(OC)SNC1CNC1 | -85 ± 9 | 63 ± 9 | addition |
| COC(C)N(C)SN=C1CNC1 | -103 ± 9 | 86 ± 9 | addition |

Start: CC[C@](NO)(OC)[C@@H](N)F

| product | reaction energy (kJ/mol) | barrier (kJ/mol) | kind |
|---|---|---|---|
| CC/C(=N\O)C(N)F.CO | 23 ± 3 | 232 ± 3 | loss of methanol |
| CC/C(=N/O)C(N)F.CO | 31 ± 3 | 238 ± 3 | loss of methanol |
| CC[C@@](O)(N[C@@H](N)F)OC | -180 ± 3 | 304 ± 3 |  |
| C.C=C.NC(F)C(=O)NO | 63 ± 3 | 396 ± 3 |  |

Start: CCC(=S)[C@H]1CC[C@@H]1N

| product | reaction energy (kJ/mol) | barrier (kJ/mol) | kind |
|---|---|---|---|
| CC/C(S)=C\CCC=N | -9 ± 3 | 131 ± 3 |  |
| CC/C(S)=C/C/C=C\N | -8 ± 3 | 155 ± 3 |  |
| CCC(=S)CCCC=N | -18 ± 3 | 332 ± 3 |  |
| CCC(=S)C(C=N)CC | -28 ± 3 | 373 ± 3 |  |

Start: C=CO/C=N/O.Cc1nsc(=O)o1

| product | reaction energy (kJ/mol) | barrier (kJ/mol) | kind |
|---|---|---|---|
| C=CO[C@H](N=O)[C@@]1(C)NSC(=O)O1 | 63 ± 4 | 167 ± 4 | addition |
| C=CO[C@H](N=O)[C@]1(C)NSC(=O)O1 | 54 ± 4 | 170 ± 4 | addition |
| C=CO[C@H](N=O)[C@]1(O)OC(C)=NS1 | 90 ± 4 | 189 ± 4 | addition |
| C=CO[C@H](N=O)N1SC(=O)O[C@H]1C | 77 ± 4 | 239 ± 4 | addition |
| C=CO[C@H](N=O)O[C@H]1OC(C)=NS1 | 120 ± 4 | 285 ± 4 | addition |

Start: C=C/C=N\C(N)NO

| product | reaction energy (kJ/mol) | barrier (kJ/mol) | kind |
|---|---|---|---|
| N/C=N/C=C\CNO | -34 ± 2 | 141 ± 2 | [1,5] shift of a group |
| C=C/C=N\C=N.NO | 73 ± 2 | 228 ± 2 |  |
| C=C/C=N\C(=N)N.O | -166 ± 2 | 268 ± 2 | loss of water |